Calculated reactions, lowest barriers found (gas phase, electronic energies; products apart; closed-shell steps only; from a machine-learned potential)

reaction, barrier, reaction energy (kJ/mol)
CC/C=C(\F)N=S >> F/C(=N/S)C1CC1  182 ± 9  -45 ± 9
CC/C=C(\F)N=S >> C/C=C/C(F)=N/S  218 ± 9  -94 ± 9
CC/C=C(\F)N=S >> CC1CC(F)=NS1  235 ± 9  -151 ± 9
C[C@H](N)[Si@@](C)(Br)[C@](C)(O)F >> C[C@@H](Br)[Si@](C)(N)[C@](C)(O)F  187 ± 3  13 ± 3
C[C@H](N)[Si@@](C)(Br)[C@](C)(O)F >> C[C@@H]([C@](C)(O)F)[Si@@](C)(N)Br  290 ± 4  -143 ± 3
C[C@H](N)[Si@@](C)(Br)[C@](C)(O)F >> C=C[Si@@](C)(Br)[C@](C)(O)F.N  299 ± 3  56 ± 3
C[C@H](N)[Si@@](C)(Br)[C@](C)(O)F >> C=C(F)[Si@](C)(Br)[C@H](C)N.O  314 ± 3  80 ± 3
CSSC(C)(O)C(F)=C=O >> CSSC(=O)/C(F)=C(/C)O  129 ± 3  -135 ± 3
CSSC(C)(O)C(F)=C=O >> CSS/C(C)=C(\F)C(=O)O  140 ± 3  -142 ± 3
CSSC(C)(O)C(F)=C=O >> CC(=O)C(F)=C=O.CSS  157 ± 3  32 ± 3
CSSC(C)(O)C(F)=C=O >> CSS[C@]1(C)OC(=O)[C@@H]1F  215 ± 3  -108 ± 3
CSSC(C)(O)C(F)=C=O >> CSSC(C)=O.OC#CF  228 ± 3  185 ± 3
CSSC(C)(O)C(F)=C=O >> CSS[C@]1(C)OC(=O)[C@H]1F  235 ± 3  -108 ± 3
CSSC(C)(O)C(F)=C=O >> CSS[C@]1(O)C[C@]1(F)C=O  249 ± 9  -6 ± 3
CS[C@H]1N=C1C[C@@H]1[BH2-][OH+]1 >> BC=O.CSC1N=C1C  334 ± 3  90 ± 3